Lowest calculated barriers found (gas phase, no zero-point energy; relative to the pair in contact; products in contact; closed-shell steps only; machine-learned potential)

Reactions of C[C+](C)C.O=C(Cl)CF
1. C[O+]1C(C)(C)C1(Cl)CF; ΔE = 70 ± 3 kJ/mol; Ea = 490 ± 3 kJ/mol


Reactions of CCC(=O)Cl.C[S-]
1. C/C=C(\[O-])Cl.CS; ΔE = 3 ± 2 kJ/mol; Ea = 24 ± 2 kJ/mol  (hydrogen transfer between molecules)
2. C=S.CCC=O.[Cl-]; ΔE = -5 ± 2 kJ/mol; Ea = 90 ± 2 kJ/mol  (loss of chloride)
3. CCSC.[C-]#[O+].[Cl-]; ΔE = -68 ± 2 kJ/mol; Ea = 140 ± 2 kJ/mol  (loss of chloride)


Reactions of CC#[O+].N#CCCC(=O)Cl
1. CC(=[OH+])O/C(Cl)=C\CC#N; ΔE = 56 ± 3 kJ/mol; Ea = 159 ± 3 kJ/mol  (addition)
2. CC(=[OH+])N=C=CCC(=O)Cl; ΔE = 51 ± 3 kJ/mol; Ea = 198 ± 3 kJ/mol  (addition)


Reactions of C[S-].O=C(Cl)CCc1ccccc1
1. CS.[O-]/C(Cl)=C\Cc1ccccc1; ΔE = 1 ± 4 kJ/mol; Ea = 20 ± 4 kJ/mol  (hydrogen transfer between molecules)
2. CS.[O-]/C(Cl)=C/Cc1ccccc1; ΔE = 4 ± 4 kJ/mol; Ea = 28 ± 4 kJ/mol  (hydrogen transfer between molecules)
3. CSCCc1ccccc1.[C-]#[O+].[Cl-]; ΔE = -83 ± 4 kJ/mol; Ea = 147 ± 4 kJ/mol  (loss of chloride)


Reactions of C=C[O-].O=C(Cl)Cc1ccncc1
1. C=CO.[O-]/C(Cl)=C\c1ccncc1; ΔE = -86 ± 4 kJ/mol; Ea = 4 ± 4 kJ/mol  (hydrogen transfer between molecules)
2. C=C1N=CC=C1CC(=O)Cl.C=C[O-]; ΔE = 101 ± 4 kJ/mol; Ea = 431 ± 9 kJ/mol


Reactions of O=C(Cl)C[SiH3].O=[N+]=O
1. O=[N+]([O-])Cl.[O+]#CC[SiH3]; ΔE = -28 ± 2 kJ/mol; Ea = 17 ± 3 kJ/mol  (halogen transfer)